Calculated reactions, lowest barriers found (electronic energies, gas phase; products apart, ions in contact)

Reactant: CON(N)C1(C(C)=O)COC1
Product: COC(C)(O)C1(N=N)COC1
Barrier: 22.0 ± 0.8 kcal/mol
Reaction energy: -23.3 ± 0.8 kcal/mol

Reactant: CON(N)C1(C(C)=O)COC1
Product: CC(=O)C1(N=N)COC1.CO
Barrier: 40.5 ± 0.8 kcal/mol
Reaction energy: -10.6 ± 0.8 kcal/mol

Reactant: CON(N)C1(C(C)=O)COC1
Product: CC(O)=C1COC1.CON=N
Barrier: 41.6 ± 0.8 kcal/mol
Reaction energy: 17.4 ± 0.8 kcal/mol

Reactant: CON(N)C1(C(C)=O)COC1
Product: C=C(C(C)=O)N(N)OC.C=O
Barrier: 64.5 ± 0.8 kcal/mol
Reaction energy: 8.5 ± 0.8 kcal/mol

Reactant: CON(N)C1(C(C)=O)COC1
Product: C=C(O)C1(N(N)OC)COC1
Barrier: 70.8 ± 0.8 kcal/mol
Reaction energy: 11.4 ± 0.8 kcal/mol


Reactant: C/C(N)=C(\O)SCN
Product: C/C([NH2+]CN)=C(\O)[S-]
Barrier: 32.4 ± 0.6 kcal/mol
Reaction energy: 10.0 ± 0.6 kcal/mol

Reactant: C/C(N)=C(\O)SCN
Product: C=N.CC(N)C(O)=S
Barrier: 35.4 ± 0.6 kcal/mol
Reaction energy: 13.5 ± 0.6 kcal/mol

Reactant: C/C(N)=C(\O)SCN
Product: C/C(N)=C(\O)[S-].C=[NH2+]
Barrier: 44.1 ± 2.1 kcal/mol
Reaction energy: 41.1 ± 2.1 kcal/mol

Reactant: C/C(N)=C(\O)SCN
Product: CC(N)=C=O.NCS
Barrier: 54.5 ± 0.6 kcal/mol
Reaction energy: 28.0 ± 0.6 kcal/mol